Calculated barriers (electronic energies, gas phase; closed-shell steps only; ±1.9 kJ/mol)

O=[N+]([O-])N1CC1

| product | barrier (kJ/mol) | kind |
|---|---|---|
| C=[N+]=C.O=N[O-] | 186 |  |
| [O-][N+]1=NCCO1 | 199 | [1,3] shift of a group |
| C1=NC1.O=NO | 229 |  |